Isomers, calculated energies in kcal/mol (electronic energies, gas phase; best shapes found)

isomer,energy
C=NCC1=COCC1=O,0
C=NCc1cocc1O,5 ± 1
C=NCC(=C)C(=O)C=O,13 ± 1
[CH2-]/[NH+]=C\C1=COCC1=O,22 ± 1
C=NCC1(C=O)CC1=O,30 ± 1
C=NCOC1=C=COC1,64 ± 1
C1OC2C3=C1OCN2C3,71 ± 1

---

isomer,energy
FC1CN=C2CCCN21,0
CCCc1ncc(F)[nH]1,2 ± 1
CCCC1=NCC(F)=N1,6 ± 1
CCCC1=NC(F)C=N1,16 ± 1
CC/C=C1\N=CC(F)N1,16 ± 1

---

isomer,energy
C[C@@H]1CC(=N)[C@@H](CS)C1,0
C=C(CS)C(=N)CCC,14 ± 1
C=C1CSC1(N)CCC,17 ± 1

---

isomer,energy
C1CCOCNC1,0
CNCCCC=O,0
C=NCCCCO,5 ± 1

---

isomer,energy
CC(F)(F)/C=C/Cl,0
C/C(=C\Cl)C(F)F,3 ± 1
C/C(F)=C/C(F)Cl,6 ± 1
C[C@@]1(F)[C@H](F)[C@H]1Cl,24 ± 1
C[C@]1(Cl)[C@H](F)[C@@H]1F,26 ± 1

---

isomer,energy
CSC12CC=NN(CC1)C2,0
CCN1CC(SC)=CC=N1,2 ± 1
CCC1(SC)C=NN=CC1,4 ± 1
CCC1=CC=NN(SC)C1,8 ± 1
CCC1(SC)C=CN=NC1,8 ± 1
C=N/N=C\C=C(\CC)SC,14 ± 1
C=[S+]C1(CC)CC=N[N-]C1,57 ± 2